Calculated reaction energies (gas phase, electronic energies; reactants and products apart; closed-shell steps only; ±2 kJ/mol)

**C1=C(C2CN2)OC1**

| product | reaction energy (kJ/mol) | kind |
|---|---|---|
| C=CC(=O)C1CN1 | -119 | ring opening |
| NC/C=C1\C=CO1 | -31 |  |
| NC/C=C1/C=CO1 | -33 |  |
| C#CC1CN1.C=O | 97 | retro-[2+2] cycloaddition |
| CN/C=C1\C=CO1 | -9 |  |

**C#N.C=C/C=C/Cl**

| product | reaction energy (kJ/mol) | kind |
|---|---|---|
| ClC1C=CCC=N1 | -101 | [4+2] cycloaddition |
| ClC1C=CCN=C1 | -98 | [4+2] cycloaddition |
| C/C=C\C(Cl)C#N | -89 | addition |
| C/C=C/C(Cl)C#N | -97 | addition |

**C/C(=C\c1ccncc1)CC(=O)O**

| product | reaction energy (kJ/mol) | kind |
|---|---|---|
| CC(C)=Cc1ccncc1.O=C=O | -25 | loss of carbon dioxide |